Ring closure (ring of 4): 10 computed examples (electronic energies, gas phase; closed-shell steps only; from a machine-learned potential)

(reaction energy, barrier; eV)
O=C=C(N=O)C1CC1>>O=C1ON=C1C1CC1  -0.73 ± 0.02  0.29 ± 0.02
O=C=C=C1N=CCCC1=C=O>>O=C=C1C(=O)C2=C1N=CCC2  -0.06 ± 0.04  0.40 ± 0.03
CCC(N)C(Br)=C=S>>CCC1[NH2+]C([S-])=C1Br  0.63 ± 0.02  0.68 ± 0.02
C=N/C(=C/C)C(C)=S>>CC(=S)C1=NCC1C  -0.08 ± 0.02  1.45 ± 0.02
CCC(/N=C/NC)=C(/Cl)Br>>CCC1=N[C@H](NC)[C@@]1(Cl)Br  0.42 ± 0.03  1.46 ± 0.03
C=CC(=S)N(C)C>>CN(C)C1=CCS1  0.56 ± 0.02  1.56 ± 0.02
C=C(C=C=NC)CC(C)C>>C/N=C1\C=C(CC(C)C)C1  -0.04 ± 0.03  1.68 ± 0.03
C=C(C)/C(N)=C/SC>>CSC1CC(C)=C1N  0.33 ± 0.02  1.72 ± 0.02
C=C/C(C)=N/OCS>>CC1=CCN1OCS  0.97 ± 0.02  1.92 ± 0.02
CN=C=C=NC#CO>>CN=C=C1N=C=C1O  2.47 ± 0.09  2.54 ± 0.02